Computed reactions and barriers (gas phase, no zero-point energy; products apart; ±3 kJ/mol)

reactant: S=C(C=[CH2:1])C(C#CCl)(CCl)[NH2:2]
product: [S-]C1=C[CH2:1][NH2+:2]C1(C#CCl)CCl
bonds: formed C1-N2
reaction energy: 46 kJ/mol
barrier: 121 kJ/mol

reactant: S=[C:2](C=[CH2:1])[C:3](C#CCl)(CCl)[NH2:4]
product: ClC#C[C:3](CCl)=[NH:4].S=[C:2]=C[CH3:1]
bonds: broken C2-C3, N4-H5; formed C1-H5
reaction energy: 82 kJ/mol
barrier: 218 kJ/mol

reactant: C=[CH:1][C:2](=S)[C:3](N)(C#[C:4]Cl)CCl
product: C=[C:1]=[C:2]=S.N[C:3](=C=[CH:4]Cl)CCl
bonds: broken C1-H5, C2-C3; formed C4-H5
reaction energy: 111 kJ/mol
barrier: 260 kJ/mol